Calculated relative energies of isomers, kcal/mol (gas phase, no zero-point energy; best shapes found)

isomer,energy
C[C@@H](P)[C@@H](C)SS,0.0
C[C@@H](P)S[C@@H](C)S,7.3 ± 0.5
CC(P)C(C)[SH]=S,19.8 ± 0.5

isomer,energy
CS(=O)(=O)NC(N)=S,0.0
CS(=O)(=O)/N=C(\N)S,7.4 ± 0.6
CS(=O)(=O)NC(=N)S,16.6 ± 0.6
CS(=O)(O)=NC(N)=S,24.4 ± 0.6
CS(=O)([O-])=NC([NH3+])=S,24.7 ± 0.6
CS(=O)(=O)[NH2+]C(=N)[S-],41.3 ± 0.6
C=S(=O)(O)NC(N)=S,49.9 ± 0.6

isomer,energy
CS(=O)(=O)NC(=S)Nc1ccc(C(F)(F)F)cc1,0.0
CS(=O)(O)=NC(=S)Nc1ccc(C(F)(F)F)cc1,17.4 ± 1.3
CS(=O)(=O)[NH2+]/C([S-])=N/c1ccc(C(F)(F)F)cc1,36.1 ± 1.3

isomer,energy
CCC(C)(CN)C(C)=O,0.0
CC/C(CN)=C(\C)OC,25.6 ± 0.6
CC[C@@]1([C@@H](C)OC)CN1,34.6 ± 0.6

isomer,energy
COC(=O)NC(=S)NC=O,0.0
COC(=O)/N=C(/S)NC=O,9.1 ± 0.7
COC(=O)N/C(S)=N\C=O,9.4 ± 0.7
CO/C(O)=N\C(=S)NC=O,21.1 ± 0.7

isomer,energy
CC/C(O)=C\C(=O)N(C)C,0.0
C[C@@H]1OC(N(C)C)=C[C@H]1O,14.1 ± 0.7
C=CC(O)/C=C(\O)N(C)C,27.5 ± 0.7
C[C@@H]1O[C@H](N(C)C)[C@H]2O[C@H]21,35.8 ± 0.7
C[C@@H]1OC(=[N+](C)C)C[C@H]1[O-],46.0 ± 0.7